Easiest reactions found, calculated (gas phase, no zero-point energy; relative to the pair in contact; products in contact; machine-learned potential, ±0.02 eV)

From N=C=NCN.[C-]#N

| product | barrier (eV) | reaction energy (eV) |
|---|---|---|
| N#C/C([NH-])=N\CN | 0.56 | -0.18 |
| N#CCN.N#C[NH-] | 1.72 | -0.48 |
| [C-]#[NH+].[N-]=C=NCN | 1.87 | 0.05 |

From CC#CC1=CC(=O)NC1=O.O=[N+]=O

| product | barrier (eV) | reaction energy (eV) |
|---|---|---|
| C=C=C(C1=CC(=O)NC1=O)[N+](=O)O | 0.86 | -0.77 |